Computed reactions, easiest found (electronic energies, gas phase; relative to separate molecules; products apart, ions in contact; closed-shell steps only)

[SiH3]C1CO1

| product | barrier (eV) | reaction energy (eV) | kind |
|---|---|---|---|
| C=CO[SiH3] | 2.18 ± 0.09 | -1.72 ± 0.01 |  |
| O=CC[SiH3] | 2.42 ± 0.09 | -1.23 ± 0.01 |  |
| OCC=[SiH2] | 2.58 ± 0.01 | 0.17 ± 0.01 |  |
| [SiH3]C1[CH-][OH+]1 | 3.22 ± 0.01 | 2.99 ± 0.01 | [1,2] hydrogen shift |
| [H][H].[SiH2]=C1CO1 | 3.94 ± 0.01 | 2.55 ± 0.01 | loss of hydrogen |

CN1N=C(O)C1(C)C

| product | barrier (eV) | reaction energy (eV) | kind |
|---|---|---|---|
| C/N=N/C(O)=C(C)C | 1.45 ± 0.02 | -0.43 ± 0.02 | ring opening |
| CN1NC(=O)C1(C)C | 2.26 ± 0.03 | -0.53 ± 0.02 | [1,3] hydrogen shift |
| CC(C)N(C)N=C=O | 3.39 ± 0.03 | -0.51 ± 0.02 |  |

CN=[N+]=[N-].OCCC1CO1

| product | barrier (eV) | reaction energy (eV) | kind |
|---|---|---|---|
| C/N=[N+]1/[N-]CC(CCO)O1 | 2.50 ± 0.03 | 0.43 ± 0.03 |  |

CNC.[SiH3]C1CO1

| product | barrier (eV) | reaction energy (eV) | kind |
|---|---|---|---|
| CN(C)[SiH2]C1CO1.[H][H] | 1.56 ± 0.02 | -0.40 ± 0.02 |  |
| CN(C)CC(O)[SiH3] | 1.95 ± 0.02 | -1.48 ± 0.02 |  |

O=C(O)C1CO1.c1c[nH]cn1

| product | barrier (eV) | reaction energy (eV) | kind |
|---|---|---|---|
| O=C(OC1NC=CN1)C1CO1 | 0.53 ± 0.03 | 0.46 ± 0.03 | addition |
| OC(O)([C@H]1C=NC=N1)[C@H]1CO1 | 2.05 ± 0.03 | 0.57 ± 0.03 | addition |
| OC(O)(C1CO1)n1ccnc1 | 2.20 ± 0.03 | -0.08 ± 0.03 | addition |
| O=C(O)C(O)Cn1ccnc1 | 2.41 ± 0.03 | -1.58 ± 0.03 |  |

CC1=C=NC[C@H](S)[C@H]1O

| product | barrier (eV) | reaction energy (eV) | kind |
|---|---|---|---|
| C[C@H]1C#[N+]C[C@H]([S-])[C@H]1O | 1.12 ± 0.03 | 0.73 ± 0.09 | [1,4] hydrogen shift |
| CC#CNCC(S)C=O | 1.33 ± 0.03 | -0.27 ± 0.03 |  |
| CC=C=NCC(S)C=O | 2.21 ± 0.03 | -0.81 ± 0.03 |  |

CN(C)C1CO1.Cl

| product | barrier (eV) | reaction energy (eV) | kind |
|---|---|---|---|
| CN(C)C(O)CCl | 1.58 ± 0.02 | -1.36 ± 0.02 |  |

CN(C)C.O=[N+]([O-])C1CO1

| product | barrier (eV) | reaction energy (eV) | kind |
|---|---|---|---|
| C[N+](C)(C)CC([O-])[N+](=O)[O-] | 0.52 ± 0.03 | -0.56 ± 0.03 |  |
| CN(C)C.[O-]/[N+](O)=C1/CO1 | 1.41 ± 0.03 | 1.43 ± 0.03 | hydrogen shift, carried by another molecule |
| C[N+](C)(C)C1CO1.O=N[O-] | 1.85 ± 0.03 | 0.51 ± 0.03 | substitution at carbon |
| C=[N+](C)C.[O-]N(O)C1CO1 | 1.97 ± 0.09 | 1.94 ± 0.09 | hydrogen transfer between molecules |
| C[N+](C)(C)[O-].O=NC1CO1 | 2.65 ± 0.03 | 1.60 ± 0.03 | substitution at oxygen |

CBC.CC#CC1CO1

| product | barrier (eV) | reaction energy (eV) | kind |
|---|---|---|---|
| C/C=C(/B(C)C)C1CO1 | 0.11 ± 0.03 | -2.07 ± 0.03 | addition |
| CBC(=C(C)C)C1CO1 | 0.76 ± 0.03 | -1.67 ± 0.03 |  |
| CC#CCOCB(C)C | 1.62 ± 0.03 | -1.48 ± 0.03 |  |
| CB/C(C)=C(/C)C1CO1 | 1.77 ± 0.03 | -1.55 ± 0.03 |  |

CC(=O)OC1CO1.CCO

| product | barrier (eV) | reaction energy (eV) | kind |
|---|---|---|---|
| CCO[C@](C)(O)O[C@@H]1CO1 | 1.72 ± 0.02 | -0.10 ± 0.02 | addition |
| CCO[C@](C)(O)O[C@H]1CO1 | 1.75 ± 0.02 | -0.03 ± 0.02 | addition |

C=C/C=C/OC.FC(F)(F)OC1CO1

| product | barrier (eV) | reaction energy (eV) | kind |
|---|---|---|---|
| C/C=C\[C@H](OC)[C@]1(OC(F)(F)F)CO1 | 2.28 ± 0.04 | -0.81 ± 0.04 | addition |
| COC/C=C\CC1(OC(F)(F)F)CO1 | 2.64 ± 0.04 | -0.74 ± 0.04 | addition |
| CO[C@H]1C=CC[C@@H](OC(F)(F)F)CO1 | 2.72 ± 0.04 | -1.96 ± 0.04 |  |

N/C=C1/CCOC1

| product | barrier (eV) | reaction energy (eV) | kind |
|---|---|---|---|
| N=CC1=COCC1.[H][H] | 2.50 ± 0.02 | 1.06 ± 0.02 | loss of hydrogen |
| C=C(C=N)CCO | 2.54 ± 0.02 | 0.02 ± 0.02 |  |
| C=C(CN)CC=O | 2.78 ± 0.02 | 0.02 ± 0.02 |  |
| N=CC1CCOC1 | 2.92 ± 0.02 | -0.05 ± 0.02 | [1,3] hydrogen shift |
| C=C/C(=C/N)CO | 3.63 ± 0.02 | 0.11 ± 0.02 |  |